Isomers by computed energy, kcal/mol (gas phase, electronic energies; best shapes found; machine-learned potential, ±0.6 kcal/mol)

isomer,energy
CSC1=CC(C)BN1C,0.0
C/[S+]=C1\C=C(C)[BH2-]N1C,9.6
BN(C)/C(=C\C=C)SC,22.8
CSC1=CC(C)=[BH-][NH+]1C,31.9

isomer,energy
C=C(C)/C(Cl)=C/CNS,0.0
C=C/C(Cl)=C(/C)CNS,1.6
CC1=C(Cl)C(CNS)C1,5.7
CC(C)=C(Cl)C1CN1S,12.9